Retro-[2+2] cycloaddition, calculated (gas phase, no zero-point energy; products apart; closed-shell steps only; machine-learned potential)

barrier, reaction energy in kcal/mol
C1=CN2SCC2N1>>C=S.c1c[nH]cn1  19.4 ± 2.1  -16.7 ± 0.5
C[C@]12CON1C(=C=O)[C@H](F)O2>>C=O.CC1=NC(=C=O)C(F)O1  23.6 ± 2.2  -34.0 ± 0.8
COC1BON1C>>B=O.C/N=C\OC  36.8 ± 2.1  -43.7 ± 0.5
CC(=O)C1COC1=O>>C=CC(C)=O.O=C=O  38.5 ± 0.3  -14.4 ± 0.3
O=C1OCC1c1ccncc1>>C=Cc1ccncc1.O=C=O  40.7 ± 0.8  -16.4 ± 0.8
N#Cc1ccc(C2COC2=O)cc1>>C=Cc1ccc(C#N)cc1.O=C=O  40.7 ± 0.9  -16.8 ± 0.9
C[Si](C)(C)C1COC1=O>>C=C[Si](C)(C)C.O=C=O  41.7 ± 0.7  -9.7 ± 0.6
O=C1OCC1c1cccs1>>C=Cc1cccs1.O=C=O  41.7 ± 0.7  -17.1 ± 0.7
CS(=O)C1COC1=O>>C=CS(C)=O.O=C=O  42.3 ± 0.6  -14.2 ± 0.6
CSC1COC1=O>>C=CSC.O=C=O  43.2 ± 0.5  -15.9 ± 0.5
O=C1OCC1C1CCC1>>C=CC1CCC1.O=C=O  43.4 ± 0.4  -12.1 ± 0.4
NC1COC1=O>>C=CN.O=C=O  43.4 ± 0.4  -18.1 ± 0.4
CCC1COC1=O>>C=CCC.O=C=O  43.9 ± 0.3  -12.3 ± 0.3
C#CCC1COC1=O>>C#CCC=C.O=C=O  45.6 ± 0.4  -12.9 ± 0.3
C=CC1CC(=C=C=O)O1>>C=C=C=C=O.C=CC=O  49.8 ± 2.0  22.2 ± 0.4
C=C1SNC1(C)O>>C=C=S.CC(=N)O  53.4 ± 0.5  0.3 ± 0.5
Nc1ccc(C2COC2=O)cc1>>C=O.Nc1ccc(C=C=O)cc1  54.6 ± 0.8  34.3 ± 0.8
O=C(O)C1COC1=O>>C=O.O=C=CC(=O)O  55.5 ± 0.3  28.7 ± 0.3
COC(=O)C1COC1=O>>C=O.COC(=O)C=C=O  56.0 ± 0.4  29.4 ± 0.4
O=C1OCC1S>>C=O.O=C=CS  56.3 ± 0.4  34.0 ± 0.5
O=C1OCC1O>>C=O.O=C=CO  58.2 ± 0.2  46.8 ± 0.2
CCC1COC1=O>>C=O.CCC=C=O  59.0 ± 0.3  37.1 ± 0.3
CC(C)(C)C1COC1=O>>C=O.CC(C)(C)C=C=O  59.3 ± 0.4  37.2 ± 0.4
CS(=O)C1COC1=O>>C=O.CS(=O)C=C=O  60.2 ± 0.6  34.6 ± 0.6
CC(=O)CC1COC1=O>>C=O.CC(=O)CC=C=O  60.2 ± 0.4  37.0 ± 0.4